Lowest calculated barriers found (gas phase, electronic energies; relative to separate molecules; closed-shell steps only; ±4 kJ/mol)

{
  "reactant": "CCOC1=NC1.CN(C)C(O)=S",
  "reactions_kj_mol": [
    {
      "product": "CCO[C]CNSC(=O)N(C)C",
      "barrier": 254,
      "reaction_energy": 62
    }
  ]
}